Calculated start, saddle point and product (electronic energies, gas phase; ±2 kJ/mol)

O=CC(CCO)C1CC1 → O[C@H]1OCC[C@H]1C1CC1

21
reactant, positions in Å
C -1.199 -0.024 -0.722
C -0.048 0.019 0.278
C -0.475 0.483 1.650
O -1.597 0.813 1.959
C -2.019 -1.301 -0.642
O -2.433 -1.620 0.675
C 1.081 0.921 -0.176
C 2.481 0.673 0.312
C 2.115 0.374 -1.116
H -0.793 0.059 -1.732
H -1.842 0.843 -0.560
H 0.367 -0.987 0.415
H 0.342 0.546 2.389
H -1.417 -2.148 -0.975
H -2.881 -1.224 -1.310
H -2.703 -0.804 1.105
H 0.801 1.956 -0.325
H 2.636 -0.168 0.972
H 3.113 1.525 0.508
H 2.022 -0.663 -1.402
H 2.501 1.027 -1.884

21
transition state, 149 kJ/mol above the reactant
C -1.033 -0.386 -1.007
C 0.059 -0.227 0.051
C -0.707 -0.145 1.361
O -1.463 0.908 1.580
C -1.972 -1.410 -0.394
O -2.009 -1.132 1.021
C 0.937 0.978 -0.135
C 2.332 0.969 0.419
C 2.110 0.894 -1.068
H -0.637 -0.713 -1.966
H -1.540 0.569 -1.144
H 0.681 -1.130 0.066
H -0.235 -0.626 2.224
H -1.589 -2.423 -0.508
H -2.989 -1.370 -0.777
H -2.334 -0.039 1.251
H 0.406 1.918 -0.090
H 2.666 0.071 0.919
H 2.721 1.888 0.829
H 2.294 -0.054 -1.552
H 2.353 1.761 -1.661

21
product, -30 kJ/mol relative to the reactant
C -0.971 -0.522 -1.112
C 0.063 -0.284 -0.011
C -0.830 -0.347 1.219
O -1.479 0.898 1.350
C -1.928 -1.514 -0.458
O -1.747 -1.378 0.965
C 0.876 0.968 -0.147
C 2.232 1.037 0.494
C 2.110 0.942 -1.004
H -0.526 -0.913 -2.025
H -1.477 0.414 -1.342
H 0.735 -1.146 0.043
H -0.311 -0.603 2.143
H -1.687 -2.546 -0.718
H -2.971 -1.326 -0.704
H -2.180 0.783 1.996
H 0.300 1.881 -0.155
H 2.577 0.160 1.022
H 2.548 1.978 0.919
H 2.376 0.003 -1.468
H 2.342 1.818 -1.587

Bond lengths, start to saddle to product (Å; atoms in order): O6-H16 0.96, 1.16, 2.43; C3-O6 3.03, 1.67, 1.40; O4-H16 2.14, 1.33, 0.96


N/C([O-])=N\CC1CCC1 → C1=CCC1.C=NC(N)[O-]

20
reactant, positions in Å
C 0.284 -1.204 0.020
N 1.175 -1.232 1.143
C 2.219 -0.430 1.175
O 3.009 -0.289 2.136
C -1.046 -0.539 0.375
C -0.899 0.981 0.608
C -1.359 1.213 -0.851
C -1.925 -0.228 -0.863
H 0.052 -2.233 -0.295
H 0.663 -0.699 -0.885
H -1.514 -1.102 1.183
H -1.632 1.360 1.322
H 0.097 1.318 0.885
H -0.506 1.318 -1.520
H -2.058 2.028 -1.042
H -1.750 -0.835 -1.753
H -2.991 -0.242 -0.630
N 2.525 0.425 0.032
H 3.490 0.698 0.146
H 2.404 -0.039 -0.856

20
transition state, 336 kJ/mol above the reactant
C 0.430 -1.920 0.303
N 1.175 -1.356 1.188
C 1.714 -0.059 0.884
O 2.537 0.502 1.678
C -1.605 -0.265 0.360
C -0.867 0.818 0.831
C -0.972 1.545 -0.511
C -1.686 0.268 -1.055
H -0.091 -2.834 0.577
H 0.368 -1.607 -0.740
H -2.103 -1.086 0.853
H -0.848 1.264 1.822
H 0.534 0.469 0.956
H -0.024 1.791 -0.985
H -1.628 2.418 -0.493
H -1.112 -0.270 -1.816
H -2.691 0.453 -1.447
N 1.989 0.121 -0.576
H 2.765 0.773 -0.574
H 2.359 -0.758 -0.930

20
product, 252 kJ/mol relative to the reactant
C 1.208 -1.523 0.141
N 1.576 -0.772 1.091
C 2.302 0.517 0.775
O 3.547 0.454 1.154
C -2.554 -0.656 0.515
C -1.798 0.342 0.997
C -1.398 0.854 -0.368
C -2.259 -0.324 -0.933
H 0.750 -2.486 0.374
H 1.313 -1.260 -0.915
H -3.120 -1.451 0.982
H -1.513 0.644 1.994
H 1.662 1.277 1.294
H -0.332 0.803 -0.596
H -1.779 1.845 -0.619
H -1.672 -1.075 -1.464
H -3.111 -0.032 -1.549
N 2.116 0.871 -0.691
H 2.399 1.845 -0.720
H 2.901 0.395 -1.137

Changing bonds at start, saddle and product (Å; atoms numbered as listed): C1-C5 1.53, 2.62, 3.88; C6-H13 1.09, 1.45, 3.60; C3-H13 2.77, 1.30, 1.12